Loss of ethylene, calculated reaction energy (gas phase, no zero-point energy; products apart; closed-shell steps only)

(reaction energy; kJ/mol)
CCOC1=NC(Cl)C1 → C=C.O=C1CC(Cl)N1: 15 ± 2
C=C(O)C(C)CC → C/C=C(/C)O.C=C: 107 ± 1
C=CC(C)(/C=C(/C)N)CC → C=C.CC/C(C)=C/C(C)=N: 84 ± 3
C=C(C#CF)NC(=N)NCC → C=C.C=C(C#CF)NC(=N)N: 89 ± 3
CCN/C(O)=C/OC → C=C.COCC(=N)O: 15 ± 2
C/C=C(/C)NCC → C/C=C(/C)N.C=C: 81 ± 2